Calculated reaction energies (electronic energies, gas phase; reactants and products apart; machine-learned potential, ±0.6 kcal/mol)

reaction, reaction energy (kcal/mol)
BrC1=N[C@H]2C[C@H]2O1 -> BrC1N=CC=CO1 | -14
BrC1=N[C@H]2C[C@H]2O1 -> C=C/C=N\C(=O)Br | -17
BrC1=N[C@H]2C[C@H]2O1 -> Br[C@]12C[C@H](C=N1)O2 | 20
BrC1=N[C@H]2C[C@H]2O1 -> C=C1C=NC(Br)O1 | -13
BrC1=N[C@H]2C[C@H]2O1 -> O=C(Br)NC1C=C1 | 10
C=CC(CC)(CO)SCl -> C/C=C(/CC)SCl.C=O | 17
C=CC(CC)(CO)SCl -> C=C/C(=C/C)CO.SCl | 24
C=CC(CC)(CO)SCl -> C/C=C(/CO)SCl.C=C | 25
C=CC(CC)(CO)SCl -> C=CC(C=O)CC.SCl | 17
C=CC(CC)(CO)SCl -> CCC1(SCl)CCOC1 | -10
C=CC(CC)(CO)SCl -> CC[C@]1(SCl)CO[C@H]1C | 5
C=CC(CC)(CO)SCl -> C=CC(CC)SCl.C=O | 20
C=N[C@H](C)[C@@](C)(F)SCl -> C=NC(C)C(=C)SCl.F | 16
C=N[C@H](C)[C@@](C)(F)SCl -> C=N/C(C)=C(/C)SCl.F | 12
C=N[C@H](C)[C@@](C)(F)SCl -> C/C=N/C.C=C(F)SCl | 29
C=N[C@H](C)[C@@](C)(F)SCl -> C=N[C@H](C)S[C@@](C)(F)Cl | 2
C=N[C@H](C)[C@@](C)(F)SCl -> C/C=N\C.C=C(F)SCl | 33
C=N[C@H](C)[C@@](C)(F)SCl -> C=NC(C)C(=C)F.SCl | 29
C=N[C@H](C)[C@@](C)(F)SCl -> C=CC(C)(F)SCl.C=N | 25
C=C[C@](O)(C#N)[C@@H](F)[C@@H](O)Br -> Br.C=C[C@](O)(C#N)[C@@H](F)C=O | 10
CC1=C(C)S1.OC1=CN1 -> C[C@]12S[C@@]1(C)[C@H]2C(=N)O | -99
CC1=C(C)S1.OC1=CN1 -> CC(=S)/C(C)=C\C(=N)O | -121
CC1=C(C)S1.OC1=CN1 -> C=C1S[C@]1(C)[C@]1(O)CN1 | -86
C/C(C#CF)=C(/C)CS -> CC(=C=CF)C1(C)CS1 | -16
C/C(C#CF)=C(/C)CS -> C=C(C)C(=C)C#CF.S | 20
C/C(C#CF)=C(/C)CS -> C[C@H](C#CF)[C@]1(C)CS1 | 0
C/C(C#CF)=C(/C)CS -> C=C(C)C(C)=C=C(F)S | -16